Computed reactions and their energies (gas phase, electronic energies; relative to the pair in contact; products in contact; closed-shell steps only; from a machine-learned potential, ±3 kJ/mol)

O=P(O)(O)OCC(F)F.[Cl-]
- O=P(O)(O)OCC(F)Cl.[F-]: reaction energy 195 kJ/mol  (substitution at carbon)
- C=C(F)F.O=P(O)(O)O.[Cl-]: reaction energy 28 kJ/mol
- FC(F)CCl.O=P([O-])(O)O: reaction energy 54 kJ/mol  (substitution at carbon)
- Cl.F.O=P1([O-])OCC(F)O1: reaction energy -12 kJ/mol  (loss of hydrogen chloride)
COP(=O)(O)O.[Cl-]
- CCl.O=P([O-])(O)O: reaction energy -25 kJ/mol  (substitution at carbon)
- COP(=O)([O-])O.Cl: reaction energy -8 kJ/mol
- O=P(O)(O)CO.[Cl-]: reaction energy 8 kJ/mol
CC(=O)NCOP(=O)(O)O.[Cl-]
- C=C=O.C=N.O=P(O)(O)O.[Cl-]: reaction energy 191 kJ/mol
O=CCOP(=O)(O)O.[C-]#N
- C#N.O=P([O-])(O)O/C=C\O: reaction energy -96 kJ/mol
- O=P([O-])(O)O/C=C\O.[C-]#[NH+]: reaction energy -61 kJ/mol
C=[O+]C.COP(=O)(O)O
- C=[OH+].COP(=O)(O)OC: reaction energy -35 kJ/mol
- C=O.C[O+](C)P(=O)(O)O: reaction energy 33 kJ/mol  (substitution at carbon)
C=[O+]C.O=C(O)COP(=O)(O)O
- C=O.CO[P+](O)(O)OCC(=O)O: reaction energy -49 kJ/mol  (substitution at carbon)